Computed reactions and barriers (electronic energies, gas phase; products apart, ions in contact; closed-shell steps only; from a machine-learned potential)

NC1=C2[S:1][CH:2]2C1=C=O>>NC1=C([S-:1])[CH:2]=C1C#[O+]
broken S1–C2
Ea = 12.4 ± 0.7 kcal/mol   ΔE -29.7 ± 0.6 kcal/mol

NC1=C2S[CH:1]2[C:2]1=C=O>>NC(C1=[CH:1]S1)=[C:2]=C=O
broken C1–C2
Ea = 20.3 ± 0.6 kcal/mol   ΔE -18.4 ± 0.6 kcal/mol


C/C=C(\C)C[CH:1]1[CH2:2]C2=C[N:3]2[NH:4]1>>C/C=C(\C)C[CH:1]=[NH:4].C1=[N:3]C1=[CH2:2]
broken C1–C2, N3–N4
Ea = 22.8 ± 0.8 kcal/mol   ΔE -14.6 ± 0.8 kcal/mol

C/C=C(\C)CC1CC2=[CH:1][N:2]2[NH:3]1>>C/C=C(\C)C[C@@H]1CC2=[N:2][C@H:1]2[NH:3]1
broken N2–N3; formed C1–N3
Ea = 23.1 ± 0.8 kcal/mol   ΔE -38.9 ± 0.8 kcal/mol

C/C=C(\C)CC1CC2=[CH:1]N2[NH:2]1>>C/C=C(\C)CC1CC2=[N+]([CH2:1]2)[N-:2]1
broken N2–H3; formed C1–H3
Ea = 42.9 ± 0.8 kcal/mol   ΔE 3.9 ± 0.8 kcal/mol


CC(=O)C/[CH:4]=C/[C@@H:3]1[CH2:1][C@H:2]1CO>>CC(=O)C[CH2:4]/C=[CH:3]\[C:2](CO)=[CH2:1]
broken C1–C3, C2–H5; formed C4–H5
Ea = 61.5 ± 0.4 kcal/mol   ΔE -7.0 ± 0.4 kcal/mol

CC(=O)C/C=C/[C@@H:3]1[CH2:1][C@H:2]1CO>>CC(=O)C/C=C/[CH2:3][C:2](CO)=[CH2:1]
broken C1–C3, C2–H4; formed C3–H4
Ea = 70.1 ± 2.1 kcal/mol   ΔE -5.6 ± 0.4 kcal/mol

C[C:3]([CH2:2]/C=[CH:1]/[C@@H]1C[C@H]1CO)=[O:4]>>C[C@@H:3]1[CH:2]=C[C@@H:1]([C@@H]2C[C@H]2CO)[O:4]1
broken C2–H5; formed C1–O4, C3–H5
Ea = 71.0 ± 2.1 kcal/mol   ΔE 3.2 ± 0.4 kcal/mol


CC(Br)[N:1]([CH3:2])[C:3](C)(C)C=[O:4]>>CC(Br)[N:1]=[CH2:2].C[C:3](C)=C[OH:4]
broken N1–C3, C2–H5; formed O4–H5
Ea = 56.6 ± 0.8 kcal/mol   ΔE 24.2 ± 0.7 kcal/mol

CC(C)(C=O)[N:4](C)[CH:2]([CH3:1])[Br:3]>>CC(C)(C=O)[NH+:4](C)[CH:2]=[CH2:1].[Br-:3]
broken C1–H5, C2–Br3; formed N4–H5
Ea = 73.3 ± 0.7 kcal/mol   ΔE 35.8 ± 0.7 kcal/mol

CC(Br)[N:1](C)[C:2](C)(C=O)[CH3:3]>>CC(Br)[NH:1]C.C[C:2](C=O)=[CH2:3]
broken N1–C2, C3–H4; formed N1–H4
Ea = 75.3 ± 0.7 kcal/mol   ΔE 13.9 ± 0.7 kcal/mol

CN(C(C)(C)C=[O:2])[CH:1](C)Br>>CN1C(C)(C)[CH-][OH+:2][C:1]1(C)Br
broken C1–H3; formed C1–O2, O2–H3
Ea = 81.3 ± 0.7 kcal/mol   ΔE 74.5 ± 0.7 kcal/mol

CC(Br)N(C)[C:1](C)([CH3:2])[CH:3]=O>>CC(Br)N(C)[C:1](C)=[C:3]=O.[CH4:2]
broken C1–C2, C3–H4; formed C2–H4
Ea = 83.1 ± 0.8 kcal/mol   ΔE 23.6 ± 0.7 kcal/mol